[1,5] hydrogen shift, calculated (gas phase, no zero-point energy; closed-shell steps only; machine-learned potential)

(barrier, reaction energy; kcal/mol)
- O=CCC(=O)/C=C(\O)C1CC1 → O=CC/C(O)=C/C(=O)C1CC1: 2.5 ± 0.4, -2.5 ± 0.4
- N#CCC(=O)/C=C(\O)c1ccncc1 → N#CC/C(O)=C/C(=O)c1ccncc1: 3.3 ± 1.0, 0.3 ± 1.0
- C#CC/C(O)=C/C(=O)CSC → C#CCC(=O)/C=C(\O)CSC: 4.0 ± 0.8, 1.3 ± 0.8
- O=C(/C=C(\O)C(F)(F)F)CF → O=C(/C=C(\O)CF)C(F)(F)F: 4.1 ± 0.8, 0.2 ± 0.8
- O=CCC(=O)/C=C\O → O=C/C=C(\O)CC=O: 4.1 ± 0.3, 0.7 ± 0.3
- COC(=O)/C(O)=C/C(C)=O → COC(=O)C(=O)/C=C(/C)O: 4.3 ± 0.4, 0.3 ± 0.4
- C=C(C)/C(O)=C/C(C)=O → C=C(C)C(=O)/C=C(/C)O: 4.6 ± 0.4, 0.3 ± 0.4
- NCCC(=O)/C=C\O → NCC/C(O)=C/C=O: 5.5 ± 0.6, 1.3 ± 0.6
- C#CCC(=O)/C=C(\O)C(F)(F)F → C#CC/C(O)=C/C(=O)C(F)(F)F: 5.7 ± 0.8, 3.0 ± 0.8
- CC(=O)CCC(=O)/C=C(\O)[SiH3] → CC(=O)CC/C(O)=C/C(=O)[SiH3]: 6.8 ± 0.8, 4.2 ± 0.8
- N/C(O)=C\C(=O)CC(F)(F)F → N=C(O)/C=C(\O)CC(F)(F)F: 8.8 ± 0.8, 4.4 ± 0.8
- CC(=O)N/C(O)=C\C(=O)C[Si](C)(C)C → CC(=O)/N=C(O)/C=C(\O)C[Si](C)(C)C: 8.9 ± 1.0, 3.1 ± 1.0
- C=C1N=CCN1Br → Cc1nccn1Br: 68.6 ± 0.5, -22.7 ± 0.5
- CC(=O)CCC(=O)/C=C(\O)[SiH3] → CC(=O)CC/C(O)=C/C(O)=[SiH2]: 70.0 ± 0.8, 36.5 ± 0.8
- O=C(/C=C/O)CC1CCC1 → O=C/C=C(/O)CC1CCC1: 71.2 ± 0.5, 1.2 ± 0.4